Lowest calculated barriers found (electronic energies, gas phase; products apart; ±0.03 eV)

C=C/C=C(/C)NN
→ C/C=C\C(C)=N\N: barrier 1.03 eV, ΔE -0.39 eV  ([1,5] hydrogen shift)
→ C/C=C\C(C)=N/N: barrier 1.86 eV, ΔE -0.44 eV  ([1,5] hydrogen shift)

CC(OC(=O)F)C(O)O
→ C=CC(O)O.O=C(O)F: barrier 1.98 eV, ΔE 0.90 eV
→ C[C@H]1O[C@@](O)(F)O[C@H]1O: barrier 2.06 eV, ΔE 0.21 eV
→ C[C@H]1O[C@@](O)(F)O[C@@H]1O: barrier 2.08 eV, ΔE 0.17 eV
→ CC(C=O)OC(=O)F.O: barrier 2.14 eV, ΔE 0.61 eV  (loss of water)
→ CC=C(O)O.O=C(O)F: barrier 2.46 eV, ΔE 0.70 eV
→ CCC(=O)O.O=C(O)F: barrier 2.56 eV, ΔE -0.45 eV
→ CCOC(=O)F.O=CO: barrier 3.80 eV, ΔE 0.14 eV  (loss of formic acid)